Calculated relative energies of isomers, kcal/mol (gas phase, no zero-point energy; best shapes found)

N[C@H]1CO[C@@H]2NC(=S)[C@H]1[C@@H]2S  0.0
N[C@H]1CO[C@@H]2N=C(S)[C@H]1[C@@H]2S  14.0 ± 0.8
N[C@H]1CO[C@@H](C=S)NC(=S)C1  15.9 ± 0.8
N[C@@H](CO)[C@H]1C(=S)N=C[C@H]1S  16.2 ± 0.8
NC1COC2C(S)C=C([S-])[NH+]12  28.6 ± 0.8

O=C1NC(Cl)=NC1Cl  0.0
Oc1[nH]c(Cl)nc1Cl  7.7 ± 0.6
N/C(Cl)=N\C(Cl)=C=O  35.0 ± 0.6

C=C(N)/C(C)=C\COC  0.0
C=C(N)/C(C)=C/COC  0.2 ± 0.6
COCC1CC(N)=C1C  4.8 ± 0.6
COCC(C)C(C)=C=N  7.5 ± 0.6

OB(O)OC1=CCC1  0.0
CCC(=C=O)B(O)O  1.6 ± 0.6
O=C1CCC1B(O)O  6.0 ± 0.6
O=C=CCCB(O)O  12.9 ± 0.6
OB(O)C1=C(O)CC1  15.5 ± 0.6
OB(O)C1CC=C1O  23.7 ± 0.6
OB1O[C@]2(O)CC[C@H]12  30.5 ± 0.6

CCC(=O)C=N  0.0
NC1CCC1=O  7.2 ± 0.4
NCCC=C=O  10.6 ± 0.4
NC1=C(O)CC1  18.9 ± 0.4
NC1CC=C1O  21.1 ± 0.4
O[C@]12CC[C@H]1N2  31.7 ± 0.4

N#Cc1ccc(C2CCC2=O)cc1  0.0
N#Cc1ccc(C2(C=O)CC2)cc1  6.0 ± 0.9
N#Cc1ccc(C2=C(O)CC2)cc1  7.9 ± 0.9
N#Cc1ccc(C2CC=C2O)cc1  13.9 ± 0.9
N#CC1=CC/C(=C\CC=C=O)C=C1  32.9 ± 0.9